Isomers by computed energy, kJ/mol (gas phase, no zero-point energy; best shapes found)

| isomer | energy |
|---|---|
| N=N/N=N/F | 0 |
| FN1N=[NH+][N-]1 | 171 ± 4 |
| FN1N2NN12 | 248 ± 4 |
| F/N=[N+]1/[N-]N1 | 261 ± 4 |

| isomer | energy |
|---|---|
| CNC/C(Br)=N\C=N | 0 |
| CN1NCN=CC1Br | 16 ± 2 |
| C=NC/C(Br)=N\CN | 22 ± 2 |
| CN1CC(Br)=NCN1 | 33 ± 2 |
| C=C(Br)NC/N=N\C | 127 ± 2 |

| isomer | energy |
|---|---|
| O=C1CC=NC1C(O)=C=S | 0 |
| O=C1C=NC(SC#CO)C1 | 68 ± 3 |
| O=C1C=N[C@@H]2C[C@@]1(O)[C]S2 | 71 ± 3 |
| OC#CSC1=NC=C(O)C1 | 101 ± 3 |
| O=C1C=NC([S+]=C=C[O-])C1 | 114 ± 3 |
| O=C1C=[NH+]C(SC#C[O-])C1 | 119 ± 9 |
| C=NC(C=C=O)SC#CO | 179 ± 3 |
| OC#CSC1CC(O)=C=N1 | 361 ± 9 |

| isomer | energy |
|---|---|
| C=C(C)C1C=CCC1 | 0 |
| CC1=C[C@@H]2C[C@@H]2CC1 | 2 ± 1 |
| C=C/C=C/CC(=C)C | 54 ± 1 |
| C=CC/C=C/C(=C)C | 56 ± 1 |
| C=C[C@@H]1C[C@@H]1C(=C)C | 90 ± 1 |
| C=CCC1C=C(C)C1 | 98 ± 1 |